Calculated barriers (gas phase, electronic energies; ±0.8 kcal/mol)

reactant: CC[C@H](CO)[C@](F)(CC)OC
product: CC/C(CO)=C(/CC)OC.F
barrier: 50.2 kcal/mol

reactant: CC[C@H](CO)[C@](F)(CC)OC
product: C=C(CC)C(F)(CC)OC.O
barrier: 73.9 kcal/mol

reactant: CC[C@H](CO)[C@](F)(CC)OC
product: C/C=C(/F)C(CC)CO.CO
barrier: 74.0 kcal/mol

reactant: CC[C@H](CO)[C@](F)(CC)OC
product: CCC(=O)C(CC)CO.CF
barrier: 78.4 kcal/mol

reactant: CC[C@H](CO)[C@](F)(CC)OC
product: C=O.CC[C@H](CO)[C@H](F)CC
barrier: 100.5 kcal/mol